Easiest reactions found, calculated (gas phase, no zero-point energy; relative to separate molecules; products apart, ions in contact; machine-learned potential)

CCNP.NCC=C=CO
- CCN[PH-].NC/C=C/C=[OH+]: activation energy 108 ± 3 kJ/mol, ΔE = 38 ± 9 kJ/mol  (hydrogen transfer between molecules)
- CCN[PH-].NC/C=C\C=[OH+]: activation energy 128 ± 3 kJ/mol, ΔE = 40 ± 9 kJ/mol  (hydrogen transfer between molecules)
- CCNPC=C=CCN.O: activation energy 319 ± 9 kJ/mol, ΔE = -77 ± 3 kJ/mol
- NCC(/C=C\O)CCNP: activation energy 371 ± 3 kJ/mol, ΔE = -164 ± 3 kJ/mol  (addition)